Computed reactions and their energies (electronic energies, gas phase; relative to separate molecules; products apart, ions in contact; closed-shell steps only)

COC(=O)OCC=O

| product | reaction energy (kcal/mol) | kind |
|---|---|---|
| COC1(O)OC=CO1 | 18.5 ± 0.3 |  |
| COC(=O)O/C=C/O | 10.0 ± 0.3 | [1,3] hydrogen shift |
| COC1OCC(=O)O1 | 0.9 ± 0.3 |  |
| CO[C@@]1(O)O[C@H]1C=O | 35.1 ± 0.3 |  |
| C=C=O.COC(=O)O | 9.2 ± 0.3 | loss of ketene |
| COCC=O.O=C=O | -1.0 ± 0.3 | loss of carbon dioxide |

C/N=C(\C)N.O=C(O)NC=S

| product | reaction energy (kcal/mol) | kind |
|---|---|---|
| CNC(C)=[NH2+].O=C(O)/N=C/[S-] | -12.0 ± 0.8 | hydrogen transfer between molecules |
| C=C(N)N(C)SCNC(=O)O | 5.2 ± 0.8 | addition |

C=CN(O)CCl.O=C1NC12CC2

| product | reaction energy (kcal/mol) | kind |
|---|---|---|
| CC(OC1=NC12CC2)N(O)CCl | -9.8 ± 0.8 | addition |
| C=C[N+](=C)[O-].O=C(Cl)NC1CC1 | -37.1 ± 0.8 |  |

C[C@@H]1C[C@](F)(Cl)[C@H](C)O1

| product | reaction energy (kcal/mol) | kind |
|---|---|---|
| C[C@@H]1C=C(F)[C@H](C)O1.Cl | 21.5 ± 0.6 | loss of hydrogen chloride |
| C[C@@H]1C[C@H](F)[C@](C)(Cl)O1 | -2.9 ± 0.6 |  |
| CC1=C(Cl)CC(C)O1.F | 10.4 ± 0.6 | loss of hydrogen fluoride |
| C[C@@H]1C=C(Cl)[C@H](C)O1.F | 14.7 ± 0.7 | loss of hydrogen fluoride |
| C=CC[C@](F)(Cl)[C@H](C)O | 10.9 ± 0.6 |  |
| C=C[C@@](F)(Cl)C[C@@H](C)O | 14.3 ± 0.6 |  |
| C/C=C/[C@](F)(Cl)[C@H](C)O | 9.8 ± 0.7 |  |

C=C1NCOCN1C

| product | reaction energy (kcal/mol) | kind |
|---|---|---|
| CC1=NCOCN1C | -13.3 ± 0.6 | [1,3] hydrogen shift |
| C=C([NH-])[N+](=C)C.C=O | 59.2 ± 0.6 | retro-[4+2] cycloaddition |
| C=NC(=C)N(C)CO | 5.8 ± 0.6 |  |
| [CH]N(C)C(=C)NCO | 41.7 ± 0.6 |  |

OC1C=CCC1.OCC1=C(PS)OO1

| product | reaction energy (kcal/mol) | kind |
|---|---|---|
| OCC1=C(PS[C@@H]2CCC[C@H]2O)OO1 | -19.8 ± 1.0 | addition |